Isomers by computed energy, kJ/mol (gas phase, no zero-point energy; best shapes found; from a machine-learned potential)

CC1=CC(=O)CC1N < CC1=C(N)CC(O)=C1 < C[C@]12CC(=O)C[C@H]1N2 < C=C1C=C(O)CC1N ≈ CC(=O)/C=C(/C)C=N < CC1=CC(O)=CC1N < C/C=C/C(=O)CC=N < C=C(C)C(N)C=C=O < CC1=C=C(O)CC1N
0, 51 ± 2, 58 ± 2, 61 ± 2, 61 ± 2, 65 ± 2, 75 ± 2, 122 ± 2, 257 ± 2

---

C=CC[C@H]1O[SiH2]C[C@H](C)O1 < C=CCC(=O)OC(C)C[SiH3] < C[C@H](C[SiH3])O[C@@H]1C=CCO1 < C=C/C=C(/O)OC(C)C[SiH3]
0, 82 ± 3, 161 ± 3, 174 ± 3

---

CC(C)OC(=O)COC(F)(F)F < CC(C)OCC(=O)OC(F)(F)F < CC(C)O/C(O)=C\OC(F)(F)F
0, 36 ± 4, 117 ± 4

---

B[C@H]1CS[C@H]1/C=N/O < BC1CS/C1=C/NO < B[C@H]1CS[C@H]1[C@H]1NO1
0, 35 ± 2, 77 ± 2

---

C/C=C(\C=C=O)C(=S)OC < CC=C=C(OC)SC=C=O < C#CO/C(=C\C)C(=S)OC < C#CO/C(C=C)=C(/S)OC < COC(=S)[C@]12O[C][C@H]1[C@H]2C < COC1=C2OC(=CC2C)S1
0, 150 ± 3, 198 ± 3, 268 ± 3, 336 ± 3, 419 ± 3

---

OC(Br)CCC1=NCCO1 < CCC(O)(Br)C1=NCCO1 < CCC1(C(=O)Br)NCCO1 < O[C@]1(Br)CC[C@]12NCCO2 < OCC/N=C1\CCC1(O)Br
0, 3 ± 3, 9 ± 3, 68 ± 3, 114 ± 3

---

O[SiH]1CCCC1=C=S < O[Si]1=C(C=S)CCC1 < CCCC(=C=S)[SiH]=O < O=[SiH]CCCC=C=S < [OH+]=[Si-]CCCC#CS
0, 64 ± 2, 130 ± 2, 152 ± 3, 219 ± 2

---

CC(=O)OC(C)C[N+](=O)[O-] < CC(=O)OC(C)CON=O < CC(=O)OC(C)/C=[N+](\[O-])O < CC(=O)OC(C)/C=[N+](/[O-])O
0, 8 ± 3, 58 ± 3, 66 ± 3

---

CC1CC(=O)OC1(C)C < C=C(CC(=O)O)C(C)C < C=CCC(=O)OC(C)C < CC(C)OC1C=CCO1
0, 58 ± 2, 88 ± 2, 170 ± 2

---

C=C(C)CC(C)OC(C)=O < C=C1CO[C@H](C)O[C@@H](C)C1 < C=C1OC[C@H](C)C[C@@H](C)O1
0, 87 ± 2, 91 ± 2